Partners for CNC(C)=O: lowest computed barriers found (gas phase, electronic energies; reactants and products apart)

- aniline → CC(=O)Nc1ccccc1.CN (barrier 199 ± 4 kJ/mol, reaction energy 18 ± 4 kJ/mol)
- vinyl alcohol → CNC(C)(O)CC=O (barrier 98 ± 2 kJ/mol, reaction energy -18 ± 2 kJ/mol)
- 1,3-butadiene → CNC1(C)CC=CCO1 (barrier 184 ± 3 kJ/mol, reaction energy -22 ± 3 kJ/mol)
- hydrogen chloride → CNC(C)(O)Cl (barrier 44 ± 2 kJ/mol, reaction energy 20 ± 2 kJ/mol)
- 1-methoxybutadiene → COC/C=C\CCNC(C)=O (barrier 211 ± 9 kJ/mol, reaction energy -77 ± 3 kJ/mol)
- methyl vinyl ether → C/N=C(/C)OC(C)OC (barrier 181 ± 3 kJ/mol, reaction energy -7 ± 3 kJ/mol)